Hydrogen shift, calculated (gas phase, no zero-point energy; closed-shell steps only; from a machine-learned potential)

(barrier, reaction energy; eV)
- O=Cc1ocnc1CBr → O/C=C1\O[C]N=C1CBr: 5.26 ± 0.03, 2.49 ± 0.03
- O=C1C=CN=CC1 → Oc1ccncc1: 2.31 ± 0.02, -0.87 ± 0.02
- C1C[SiH2]CN1 → C1C[SiH-]C[NH2+]1: 2.61 ± 0.02, 2.05 ± 0.02
- C/N=N/Cc1ccccc1 → C/N=N/C=C1/C=CC=CC1: 4.18 ± 0.03, 1.08 ± 0.03
- CC1=CCC2=C1OCO2 → CC1=CCC2=[O+][CH-]OC12: 3.04 ± 0.02, 1.61 ± 0.02
- CN1N2CC12F → C[NH+]1N2[CH-]C21F: 2.81 ± 0.02, 2.37 ± 0.02
- C/C(F)=C\c1ccn[nH]1 → CC(F)/C=C1/C=CN=N1: 2.75 ± 0.03, 1.11 ± 0.03
- N#CC1=NOCS1 → N#C[C-]1NOC=[S+]1: 3.18 ± 0.02, 2.13 ± 0.03
- C=C1CCCCN1 → C=C1[CH-]CCC[NH2+]1: 3.41 ± 0.02, 2.60 ± 0.02
- CN1CNC(=N)C1 → C[NH+]1CN=C([NH-])C1: 2.53 ± 0.02, 1.39 ± 0.02
- CN1COC(=O)C(O)=C1N → C[N+]1=COC([O-])=C(O)C1N: 3.46 ± 0.03, 1.45 ± 0.03
- CB1CCSCC1 → C[B-]1=CC[SH+]CC1: 2.51 ± 0.02, 2.42 ± 0.02